[1,2] shift of a group, calculated reaction energy and barrier (electronic energies, gas phase; closed-shell steps only; from a machine-learned potential)

(reaction energy, barrier; kcal/mol)
CCC(CC)=C(C)C#N | [C-]#[N+]C(C)=C(CC)CC | 22.1 ± 0.6 | 57.4 ± 0.6
CC1(N)CC=C1S | C[C@]1(N)C[C@H]1[C]S | 41.2 ± 0.5 | 51.9 ± 0.5
C=CC(=O)SC#CC(F)Cl | C=CC(=O)S[C]/C(Cl)=C/F | 24.3 ± 0.7 | 59.6 ± 2.1
O=C(Cl)SCBr | [CH2-][S+](Br)C(=O)Cl | 37.0 ± 0.4 | 52.4 ± 2.0
NC(F)(N=O)P1OO1 | N/C(F)=[N+](/[O-])P1OO1 | -10.8 ± 0.6 | 17.1 ± 0.6
CC1=C(C)N(S)N1C | CC1=C(C)N(C)N=[SH]1 | 10.4 ± 0.6 | 60.3 ± 2.1